Calculated start, saddle point and product (gas phase, no zero-point energy; machine-learned potential, ±0.4 kcal/mol)

O=NP(O)CCCCl → N=O.O=PCCCCl

15
reactant, positions in Å
O -2.102 2.424 -1.241
N -1.438 2.548 -0.236
P -1.116 1.004 0.686
O 0.051 1.634 1.625
C -0.227 0.221 -0.725
C 0.098 -1.266 -0.599
C 1.099 -1.624 0.483
Cl 0.364 -1.595 2.112
H 0.543 2.342 1.195
H -0.910 0.365 -1.567
H 0.680 0.796 -0.935
H -0.816 -1.840 -0.443
H 0.524 -1.597 -1.549
H 1.477 -2.632 0.344
H 1.934 -0.930 0.504

15
transition state, 31.5 kcal/mol above the reactant
O -0.991 2.923 -1.172
N -1.153 2.665 -0.024
P -1.029 0.873 0.894
O 0.063 1.819 1.531
C -0.233 0.145 -0.612
C -0.035 -1.369 -0.588
C 1.051 -1.834 0.357
Cl 0.574 -1.612 2.068
H -0.401 2.915 0.905
H -0.904 0.406 -1.439
H 0.713 0.663 -0.785
H -0.969 -1.876 -0.341
H 0.249 -1.702 -1.590
H 1.258 -2.893 0.235
H 1.970 -1.269 0.220

15
product, 18.5 kcal/mol relative to the reactant
O -0.760 3.502 -1.473
N -1.325 3.137 -0.468
P -0.890 0.603 1.201
O -0.162 1.812 1.658
C -0.075 0.041 -0.362
C -0.016 -1.474 -0.536
C 1.050 -2.108 0.329
Cl 0.736 -1.750 2.059
H -0.934 3.652 0.356
H -0.701 0.479 -1.147
H 0.911 0.505 -0.431
H -0.984 -1.924 -0.304
H 0.209 -1.725 -1.575
H 1.067 -3.189 0.239
H 2.036 -1.706 0.112

Changing bonds at start, saddle and product (Å; atoms numbered as listed): N2-P3 1.83, 2.02, 3.07; O4-H9 0.96, 1.34, 2.38; N2-H9 2.45, 1.22, 1.05


C#CC(=O)OCCC → C#CC(=O)O.C=CC (loss of propene)

16
reactant, positions in Å
C -0.398 2.155 -3.635
C -0.252 1.801 -2.494
C -0.118 1.405 -1.104
O -0.627 1.996 -0.187
O 0.644 0.313 -0.993
C 0.829 -0.173 0.352
C -0.329 -1.038 0.795
C -0.093 -1.570 2.201
H -0.527 2.466 -4.641
H 1.753 -0.744 0.306
H 0.960 0.678 1.020
H -1.244 -0.448 0.766
H -0.445 -1.862 0.088
H 0.826 -2.154 2.255
H -0.014 -0.753 2.916
H -0.914 -2.211 2.518

16
transition state, 53.0 kcal/mol above the reactant
C -1.122 2.169 -3.362
C -0.779 1.676 -2.317
C -0.360 1.115 -1.038
O -1.259 0.733 -0.235
O 0.873 1.019 -0.811
C 1.307 -0.669 0.206
C 0.164 -1.190 0.819
C -0.008 -1.050 2.320
H -1.426 2.600 -4.283
H 1.668 -1.067 -0.729
H 2.013 -0.075 0.766
H -0.614 -0.291 0.357
H -0.238 -2.089 0.362
H 0.548 -1.814 2.862
H 0.343 -0.073 2.652
H -1.055 -1.136 2.599

16
product, 11.3 kcal/mol relative to the reactant
C -1.785 2.949 -2.869
C -1.039 2.227 -2.259
C -0.099 1.377 -1.553
O -0.719 0.371 -0.931
O 1.090 1.565 -1.539
C 1.630 -1.285 0.580
C 0.517 -1.772 1.132
C -0.195 -1.154 2.292
H -2.445 3.585 -3.406
H 2.106 -1.777 -0.257
H 2.096 -0.384 0.956
H -0.036 -0.162 -0.483
H 0.084 -2.678 0.722
H -0.278 -1.866 3.113
H 0.333 -0.273 2.652
H -1.209 -0.862 2.018

Bond lengths, start to saddle to product (Å; atoms in order): O5-C6 1.44, 2.02, 3.59; C7-H12 1.09, 1.28, 2.35; O4-H12 2.70, 1.35, 0.98


CC(O)C1=CCOCC1 → C=CC1=CCOCC1.O (loss of water)

21
reactant, positions in Å
C -0.272 1.966 -1.551
C 0.469 0.614 -1.550
O 1.851 0.787 -1.818
C 0.211 -0.170 -0.286
C 1.181 -0.543 0.549
C 0.915 -1.355 1.781
O -0.376 -1.927 1.803
C -1.362 -0.977 1.450
C -1.213 -0.563 -0.002
H -0.963 2.049 -2.386
H 0.457 2.769 -1.653
H -0.827 2.133 -0.631
H 0.111 0.011 -2.388
H 2.196 1.406 -1.169
H 2.213 -0.287 0.344
H 1.064 -0.734 2.676
H 1.614 -2.188 1.841
H -1.278 -0.096 2.098
H -2.324 -1.450 1.635
H -1.894 0.265 -0.215
H -1.504 -1.389 -0.658

21
transition state, 68.3 kcal/mol above the reactant
C -0.405 1.867 -1.730
C 0.187 0.587 -1.558
O 1.934 1.274 -1.709
C 0.086 -0.151 -0.273
C 1.101 -0.504 0.517
C 0.903 -1.318 1.761
O -0.364 -1.931 1.829
C -1.390 -1.001 1.538
C -1.323 -0.558 0.088
H -0.813 2.114 -2.700
H 0.980 2.093 -1.747
H -0.886 2.318 -0.873
H 0.315 -0.036 -2.436
H 2.407 1.330 -0.869
H 2.120 -0.232 0.278
H 1.065 -0.688 2.646
H 1.635 -2.125 1.796
H -1.297 -0.129 2.197
H -2.330 -1.500 1.755
H -2.002 0.281 -0.077
H -1.652 -1.368 -0.568

21
product, 3.3 kcal/mol relative to the reactant
C -0.972 1.280 -2.344
C 0.021 0.606 -1.752
O 2.670 1.835 0.176
C -0.119 -0.167 -0.520
C 0.917 -0.870 -0.032
C 0.812 -1.727 1.191
O -0.521 -1.934 1.606
C -1.243 -0.718 1.616
C -1.436 -0.194 0.205
H -0.802 1.825 -3.261
H 1.798 1.440 0.247
H -1.973 1.293 -1.938
H 1.010 0.613 -2.200
H 2.513 2.783 0.178
H 1.880 -0.833 -0.529
H 1.396 -1.281 2.008
H 1.230 -2.713 0.994
H -0.707 0.027 2.220
H -2.195 -0.928 2.096
H -1.865 0.809 0.244
H -2.144 -0.827 -0.335

Bond lengths, start to saddle to product (Å; atoms in order): C1-H11 1.09, 1.40, 3.80; C2-O3 1.42, 1.88, 3.50; O3-H11 2.43, 1.26, 0.96